Easiest reactions found, calculated (gas phase, no zero-point energy; reactants and products apart; closed-shell steps only; machine-learned potential)

C=C[C@@]1(F)CN[C@@H](S)C1=C
- C=C[C@@]1(F)C[NH2+][C@@H]([S-])C1=C: barrier 29.0 ± 0.7 kcal/mol, energy change 18.2 ± 0.7 kcal/mol
- C=CC(F)(C=C)CNC=S: barrier 73.1 ± 0.7 kcal/mol, energy change -1.7 ± 0.7 kcal/mol

C=CC(/C=C\[CH2+])CO
- OCC1C=CCC[CH+]1: barrier 16.4 ± 0.3 kcal/mol, energy change -8.5 ± 0.3 kcal/mol
- C=C[C+](/C=C\C)CO: barrier 32.5 ± 0.3 kcal/mol, energy change -11.9 ± 0.3 kcal/mol
- C=C[C@@H]1[C@@H](C)[C@H]1C=[OH+]: barrier 40.3 ± 0.3 kcal/mol, energy change -19.1 ± 0.3 kcal/mol
- C=CC(C=[OH+])/C=C\C: barrier 54.8 ± 0.5 kcal/mol, energy change -13.3 ± 0.3 kcal/mol

COC(=S)CP.OC1CC2=CON21
- CO[C@@](S)(CP)O[C@@H]1CC2=CON21: barrier 33.2 ± 1.0 kcal/mol, energy change -4.8 ± 0.9 kcal/mol

C=C(C)C(F)(CC)C(=N)CC
- C=C(C)/C(=C\C)C(=N)CC.F: barrier 60.0 ± 0.8 kcal/mol, energy change 11.8 ± 0.8 kcal/mol
- C=C.CCC(=N)C(F)=C(C)C: barrier 61.0 ± 0.8 kcal/mol, energy change 26.3 ± 0.8 kcal/mol
- CC=C=N.CCC(F)=C(C)C: barrier 72.4 ± 0.8 kcal/mol, energy change 31.3 ± 0.8 kcal/mol
- C=C(C)C(F)(CC)/C(N)=C/C: barrier 74.8 ± 0.8 kcal/mol, energy change 1.6 ± 0.8 kcal/mol
- C#CC.CC/C(N)=C(/F)CC: barrier 78.2 ± 0.8 kcal/mol, energy change 39.7 ± 0.8 kcal/mol
- C=C(C)C(F)CC.CCC#N: barrier 100.1 ± 0.8 kcal/mol, energy change 5.8 ± 0.8 kcal/mol
- C=C(C)C(F)(C#N)CC.CC: barrier 107.5 ± 2.1 kcal/mol, energy change 9.9 ± 0.8 kcal/mol